Computed reactions and their energies (electronic energies, gas phase; products apart; machine-learned potential, ±0.4 kcal/mol)

CC[C@H]1OCC[C@@](C)(O)O1
  CCC(O)OCCC(C)=O   reaction energy 4.0 kcal/mol
  CCOC(CC)OC(C)=O   reaction energy -5.7 kcal/mol
  C.CCC1OCCC(=O)O1   reaction energy 2.3 kcal/mol